Calculated reactions, lowest barriers found (electronic energies, gas phase; products apart; closed-shell steps only; ±0.7 kcal/mol)

Reactions of CN(C)CCC(O)C(=N)N
1. C=CC(O)C(=N)N.CNC; Ea = 65.5 kcal/mol, reaction energy +20.4 kcal/mol
2. CN(C)C/C=C/C(=N)N.O; Ea = 71.5 kcal/mol, reaction energy +15.1 kcal/mol